Computed reactions and their energies (gas phase, electronic energies; relative to separate molecules; ±0.7 kcal/mol)

reaction, reaction energy (kcal/mol)
NC1=CCC1.c1c[nH]cn1>>NC1(C2C=NC=N2)CCC1,-9.3
NC1=CCC1.c1c[nH]cn1>>N=C1CCC1C1NC=CN1,2.6
NC1=CCC1.c1c[nH]cn1>>N=C1CC[C@@H]1[C@@H]1CN=CN1,-10.6
NC1=CCC1.c1c[nH]cn1>>NC1=CCC1C1NC=CN1,8.3
NC1=CCC1.c1c[nH]cn1>>[NH3+][C-]1CC[C@@H]1[C@H]1C=NC=N1,49.6
NC1=CCC1.c1c[nH]cn1>>C1=NC(NC2=CCC2)NC1,6.7
NC1=CCC1.c1c[nH]cn1>>NC1=CC[C@@H]1[C@@H]1N=CCN1,0.1
CP(C)C1=CCC1.c1c[nH]cn1>>CP(C)[C@@]12CC[C@@H]1[C@@H]1N=C[C@H]2N1,-6.5
CP(C)C1=CCC1.c1c[nH]cn1>>CP(C)C1(C2C=NC=N2)CCC1,-10.2
CP(C)C1=CCC1.c1c[nH]cn1>>CP(C)[C@@H]1CC[C@H]1[C@@H]1C=NC=N1,-11.4
CP(C)C1=CCC1.c1c[nH]cn1>>CP(CC1C=NCN1)C1=CCC1,6.7
BrC1=CCC1.c1c[nH]cn1>>Br[C@@]12CC[C@@H]1[C@@H]1C=N[C@H]2N1,-7.8
BrC1=CCC1.c1c[nH]cn1>>BrC1=CC[C@@H]1[C@@H]1CN=CN1,-5.0
BrC1=CCC1.c1c[nH]cn1>>BrC1=CC[C@@H]1[C@H]1CNC=N1,-5.0
BrC1=CCC1.c1c[nH]cn1>>Br[C@@H]1CC[C@H]1[C@@H]1C=NC=N1,-14.8
BrC1=CCC1.c1c[nH]cn1>>BrC1(n2ccnc2)CCC1,-25.1
BrC1=CCC1.c1c[nH]cn1>>BrC1=CCC1N1C=CNC1,17.0